Loss of ketene, calculated (gas phase, no zero-point energy; closed-shell steps only; ±3 kJ/mol)

barrier in kJ/mol
C=C(OC(C)=O)C(C)C | C=C(O)C(C)C.C=C=O | 303
C=C1[C@@H](C(C)=O)[C@H]1N | C=C=O.CC1=CC1N | 338
C#COP1CC1(N)O | C=C=O.NC1(O)C=P1 | 154
C=COC(O)(C#CC)NC | C=C=O.CC=C=C(O)NC | 167
C=C(O)C(C=O)C(O)=S | C=C=O.O/C=C/C(O)=S | 159
C=C(O)C1CNCN1C | C=C=O.CN1CCNC1 | 396